Computed reactions, easiest found (gas phase, no zero-point energy; relative to separate molecules)

**C=CC(=C)C.CC(=O)CCS(=O)(=O)Cl**

| product | barrier (kcal/mol) | reaction energy (kcal/mol) | kind |
|---|---|---|---|
| C=CC(=C)CC(C)(O)CCS(=O)(=O)Cl | 34.5 ± 1.0 | -10.3 ± 1.0 | addition |

**C=CC(=C)C.O=S(=O)(Cl)CCCO**

| product | barrier (kcal/mol) | reaction energy (kcal/mol) | kind |
|---|---|---|---|
| CC(C)=CCC(O)CCS(=O)(=O)Cl | 53.5 ± 2.2 | -26.8 ± 0.9 | addition |

**C=CC(=C)C.O=S(=O)(Cl)CBr**

| product | barrier (kcal/mol) | reaction energy (kcal/mol) | kind |
|---|---|---|---|
| C=CC(C)(C)OS(=O)(Cl)=CBr | 53.5 ± 0.8 | 32.7 ± 0.8 | addition |
| C=CC(C)COS(=O)(Cl)=CBr | 65.5 ± 0.8 | 33.5 ± 0.8 | addition |

**C=CC(=C)C.O=S(=O)(Cl)CC1CC1**

| product | barrier (kcal/mol) | reaction energy (kcal/mol) | kind |
|---|---|---|---|
| C=CC(C)(C)OS(=O)(Cl)=CC1CC1 | 51.8 ± 0.9 | 34.1 ± 0.9 | addition |
| CC(C)=CCC1(CS(=O)(=O)Cl)CC1 | 57.1 ± 0.9 | -23.5 ± 0.9 | addition |
| C=C(C)C1COS1(=O)(Cl)CC1CC1 | 61.7 ± 2.3 | 24.7 ± 0.9 | [2+2] cycloaddition |

**C=CC(=C)C.COC(=O)CS(=O)(=O)Cl**

| product | barrier (kcal/mol) | reaction energy (kcal/mol) | kind |
|---|---|---|---|
| C=CC(C)(C)OS(=O)(Cl)=CC(=O)OC | 41.5 ± 1.0 | 24.3 ± 1.0 | addition |
| C=CC(C)COS(=O)(Cl)=CC(=O)OC | 57.6 ± 1.0 | 25.5 ± 1.0 | addition |
| C=C=C(C)CS(=O)(O)(Cl)CC(=O)OC | 78.7 ± 1.0 | 55.4 ± 1.0 | addition |
| C=C/C(C)=C\S(=O)(O)(Cl)CC(=O)OC | 79.2 ± 1.1 | 45.6 ± 1.0 | addition |

**C#CCS(=O)(=O)Cl.C=CC(=C)C**

| product | barrier (kcal/mol) | reaction energy (kcal/mol) | kind |
|---|---|---|---|
| CC1=CCC(CS(=O)(=O)Cl)=CC1 | 22.3 ± 0.9 | -64.9 ± 0.8 | [4+2] cycloaddition |
| C=CC(C)(C)C=C=CS(=O)(=O)Cl | 31.7 ± 0.8 | -24.0 ± 0.8 | addition |
| C=CC(=C)CC(=C)CS(=O)(=O)Cl | 31.9 ± 0.8 | -40.4 ± 0.8 | addition |
| C#CC=S(=O)(Cl)OC(C)C(=C)C | 45.0 ± 0.8 | 23.3 ± 0.8 | addition |
| C#CCS1(=O)(Cl)CC(C)=CCO1 | 55.6 ± 0.9 | 33.4 ± 0.8 | [4+2] cycloaddition |
| C#CC=S(=O)(Cl)OCCC(=C)C | 58.0 ± 0.9 | 26.2 ± 0.8 | addition |
| C#CCS1(=O)(Cl)CC=C(C)CO1 | 64.0 ± 0.8 | 19.1 ± 0.8 | [4+2] cycloaddition |
| C#CCS(=O)(O)(Cl)CC(C)=C=C | 78.4 ± 0.8 | 40.5 ± 0.9 | addition |